Easiest reactions found, calculated (electronic energies, gas phase; products apart; from a machine-learned potential, ±2 kJ/mol)

# CC(CO)C(O)(F)F

| product | barrier (kJ/mol) | reaction energy (kJ/mol) |
|---|---|---|
| CC(CO)C(=O)F.F | 175 | +31 |
| C/C(CO)=C(/O)F.F | 273 | +114 |
| C=C(C)C(O)(F)F.O | 296 | +56 |
| CC(CO)=C(F)F.O | 369 | +139 |
| CCCO.O=C(F)F | 385 | +70 |
| CC(C=O)C(O)(F)F.[H][H] | 398 | +112 |
| C=O.CCC(O)(F)F | 408 | +80 |
| CCC(O)C(O)(F)F | 476 | 0 |